Loss of methanol: 12 computed examples (electronic energies, gas phase; closed-shell steps only)

(barrier; kJ/mol)
COC1(O)CCON1C#N>>CO.N#CN1OCCC1=O  191 ± 3
C=CC(=C)OC>>C#CC=C.CO  341 ± 1
CO[C@]1(N)OCN2O[C@@]1(C)S2>>CC12ON(COC1=N)S2.CO  211 ± 3
C/N=C1\CC1(C)OC>>C=C1C/C1=N\C.CO  320 ± 2
CO[C@](O)(S)S[C@H](Br)CO>>CO.OCC(Br)SC(O)=S  161 ± 3
COC1(O)CCON1C#N>>CO.N#CN1OCC=C1O  323 ± 3
CO[C@H](N=C=S)[C@H](O)F>>CO.O/C(F)=C/N=C=S  352 ± 3
C=C/C=C/OC>>C#CC=C.CO  349 ± 1
C/N=C1\CC1(C)OC>>C/N=C1C=C\1C.CO  267 ± 2
COC(C)=C=C(N)[SiH3]>>CC#CC(=N)[SiH3].CO  221 ± 2
C=CCOC(=O)CCOC>>C=CCOC(=O)C=C.CO  253 ± 2
C=CC(C=O)OC(=O)CCCO>>C=CC(=O)OC(C=C)C=O.CO  378 ± 9